Calculated relative energies of isomers, kcal/mol (gas phase, no zero-point energy; best shapes found; ±0.5 kcal/mol)

F/C(=N\S)C(S)Br  0.0
F/C(NS)=C(/S)Br  10.8
F/C(=C\S)[N-][SH+]Br  24.3